Lowest calculated barriers found (electronic energies, gas phase; products apart; closed-shell steps only)

From NC(F)=C=NC=O

| product | reaction energy (kcal/mol) | barrier (kcal/mol) |
|---|---|---|
| N#CC(N)F.[C-]#[O+] | -33 ± 1 | 28 ± 1 |
| N=C(F)C1=NC1O | 4 ± 1 | 39 ± 1 |
| N#CC(N)(F)C=O | -29 ± 1 | 39 ± 1 |
| [NH2+]=C=C(F)/N=C/[O-] | 6 ± 1 | 42 ± 1 |
| N=C(F)/C=N/C=O | -27 ± 1 | 44 ± 1 |

From C=C(COC)[C@@H]1[C@@H](C)[C@H]1CN

| product | reaction energy (kcal/mol) | barrier (kcal/mol) |
|---|---|---|
| C=C(C)[C@@H]1[C@@H](C)[C@H]1CN.C=O | 8 ± 1 | 51 ± 1 |
| COCC1=C[C@H](CN)[C@@H](C)C1 | -24 ± 1 | 53 ± 2 |

From C[C@@H](N)[C@@](C)(O)C(=O)BNN

| product | reaction energy (kcal/mol) | barrier (kcal/mol) |
|---|---|---|
| C.CC(N)C(=O)C(=O)BNN | 16 ± 1 | 91 ± 1 |
| CC(O)C(=O)BNN.CC=N | 21 ± 1 | 106 ± 1 |

From C=C(CN)/C(Cl)=C\O

| product | reaction energy (kcal/mol) | barrier (kcal/mol) |
|---|---|---|
| C/C(CN)=C(/Cl)C=O | -1 ± 1 | 31 ± 1 |
| NCC1=C(Cl)C(O)C1 | 14 ± 1 | 59 ± 1 |
| C/C(CN)=C(\Cl)C=O | -3 ± 1 | 65 ± 1 |
| C=C(C#CO)CN.Cl | 46 ± 1 | 85 ± 1 |

From C=C1N(C)C1(Cl)SC

| product | reaction energy (kcal/mol) | barrier (kcal/mol) |
|---|---|---|
| C=C([N-]C)/C(Cl)=[S+]/C | 22 ± 2 | 31 ± 2 |
| C=C(Cl)/C(=N/C)SC | -27 ± 1 | 55 ± 1 |
| C=CC(Cl)(N=C)SC | -22 ± 1 | 59 ± 1 |
| C=C(SC)/C(Cl)=N/C | -31 ± 1 | 61 ± 1 |
| C[NH+]1[C-]2CCSC21Cl | 18 ± 1 | 61 ± 1 |
| C=C(C(=S)Cl)N(C)C | -21 ± 1 | 72 ± 1 |

From C=C(OC)C(=N)NC

| product | reaction energy (kcal/mol) | barrier (kcal/mol) |
|---|---|---|
| C=C(OC)/C(N)=N\C | 4 ± 1 | 48 ± 1 |
| CNC1=C(OC)CN1 | 33 ± 1 | 65 ± 1 |
| CNC1=NC1(C)OC | 23 ± 1 | 71 ± 2 |
| CCC(=O)C(=N)NC | -22 ± 1 | 77 ± 1 |
| C#CC(=N)NC.CO | 36 ± 1 | 80 ± 1 |